Partners for N=C=NCc1ccncc1: lowest calculated barriers found (gas phase, no zero-point energy; relative to separate molecules; from a machine-learned potential, ±0.04 eV)

| partner | products | barrier (eV) | reaction energy (eV) |
|---|---|---|---|
| ozone | N=C=NCC1=CC=N[C@@H]2OOO[C@H]12 | 0.61 | -1.10 |
| hydrogen sulfide | N/C(S)=N/Cc1ccncc1 | 1.14 | -0.94 |
| methyl vinyl ether | COC(C)N(C#N)Cc1ccncc1 | 1.20 | -1.15 |
| hydroxyborane | BO/C(N)=N\Cc1ccncc1 | 1.47 | -0.77 |
| silane | N=CN([SiH3])Cc1ccncc1 | 1.48 | -1.78 |